Easiest reactions found, calculated (gas phase, no zero-point energy; reactants and products apart; closed-shell steps only)

reaction, reaction energy, barrier (kcal/mol)
CCC(N)(N)N(C)CF>>CCC(=N)N.CNCF,6.1 ± 0.6,49.4 ± 0.6
CCC(N)(N)N(C)CF>>CCC(=N)N(C)CF.N,4.3 ± 0.6,53.1 ± 0.6
CCC(N)(N)N(C)CF>>C/C=C(\N)N(C)CF.N,13.7 ± 0.6,62.0 ± 0.6
C=C(CN)[SiH2]N=O>>C=C(C=[NH2+])[SiH2]N[O-],6.7 ± 2.1,38.1 ± 2.1
C=C(CN)[SiH2]N=O>>C=C(CN)/[SiH]=[NH+]\[O-],0.2 ± 2.1,38.7 ± 2.1
C=C(CN)[SiH2]N=O>>C=C(CN)/[SiH]=[NH+]/[O-],0.9 ± 2.1,39.7 ± 2.1
CN[C@@]1(N)C[C@@H](C)C1>>CC1CC(=N)C1.CN,17.1 ± 0.6,56.1 ± 0.6
CN[C@@]1(N)C[C@@H](C)C1>>C/N=C(\N)CC(C)C,-18.2 ± 0.6,58.0 ± 0.6
CN[C@@]1(N)C[C@@H](C)C1>>CNC(=N)CC(C)C,-19.2 ± 0.6,58.8 ± 0.6
CN[C@@]1(N)C[C@@H](C)C1>>CN=C1CC(C)C1.N,11.4 ± 0.6,61.4 ± 0.6
CN[C@@]1(N)C[C@@H](C)C1>>C=C(N)NC.C=CC,14.8 ± 0.6,62.9 ± 0.6
CN[C@@]1(N)C[C@@H](C)C1>>CC1C=C(N)C1.CN,21.8 ± 0.6,73.7 ± 0.6
CB1C=CCC1.O=NC1=COC1>>CB1CC/C=C\C=C(/N=O)CO1,-49.8 ± 0.8,26.4 ± 2.2
CB1C=CCC1.O=NC1=COC1>>CB1CC[C@H]([C@H]2OC=C2N=O)C1,-22.5 ± 0.8,30.4 ± 2.2
OC1=C=COC(O)(Cl)C1>>O=C1C=COC(O)(Cl)C1,-50.7 ± 0.6,21.2 ± 0.6
OC1=C=COC(O)(Cl)C1>>Cl.O=C1CC(O)=C=CO1,1.2 ± 0.6,24.1 ± 0.6
OC1=C=COC(O)(Cl)C1>>O=C(Cl)CC(O)=C=CO,-20.4 ± 0.6,40.5 ± 0.7
OC1=C=COC(O)(Cl)C1>>O=C/C=C(/O)CC(=O)Cl,-45.5 ± 0.7,40.5 ± 0.7
OC1=C=COC(O)(Cl)C1>>C#CC(O)(O)CC(=O)Cl,-21.5 ± 0.6,47.3 ± 0.6
CO[Si](C)(C)C[SiH2]N>>CO[Si](C)(C)[CH-][SiH2][NH3+],40.8 ± 0.6,59.8 ± 0.6
CO[Si](C)(C)C[SiH2]N>>CO[Si](C)(C)C.N=[SiH2],56.0 ± 0.6,78.8 ± 0.6
CO[Si](C)(C)C[SiH2]N>>C=O.C[SiH](C)C[SiH2]N,52.4 ± 0.6,81.1 ± 0.6
C=C(O)OCCCCC>>C=CCCC.CC(=O)O,-10.4 ± 0.4,42.4 ± 0.4
C=C(O)OCCCCC>>C=C=O.CCCCCO,15.6 ± 0.4,45.7 ± 0.4
C=C(O)OCCCCC>>CCCCCOC(C)=O,-25.3 ± 0.4,49.6 ± 0.4
C=C(O)OCCCCC>>C#CO.CCCCCO,49.2 ± 0.4,88.6 ± 0.4
BOCC(/C=C/F)CC>>CC[C@H]1COB[C@H]1CF,-25.5 ± 0.6,23.6 ± 0.6
BOCC(/C=C/F)CC>>BOC/C=C/CF.C=C,28.4 ± 0.6,63.6 ± 0.6
BOCC(/C=C/F)CC>>BO.C=C(/C=C/F)CC,10.1 ± 0.6,70.2 ± 0.6
BOCC(/C=C/F)CC>>BOCC(C#C)CC.F,23.8 ± 0.6,76.1 ± 0.6
BOCC(/C=C/F)CC>>BOC[C@]1(CC)C[C@H]1F,7.2 ± 0.6,78.6 ± 0.7
BOCC(/C=C/F)CC>>BOC(/C=C/F)CCC,-0.5 ± 0.6,97.0 ± 0.6
C=C[C@H](C)[C@@](C)(N)F>>C=CC(C)C(=C)N.F,19.7 ± 0.6,40.9 ± 0.6
C=C[C@H](C)[C@@](C)(N)F>>C=CC(C)C(C)=N.F,16.3 ± 0.6,43.8 ± 0.6
C=C[C@H](C)[C@@](C)(N)F>>C=C/C(C)=C(\C)N.F,14.9 ± 0.6,44.1 ± 0.6
C=C[C@H](C)[C@@](C)(N)F>>C/C=C/C.C=C(N)F,27.8 ± 0.6,68.8 ± 0.6
C=C[C@H](C)[C@@](C)(N)F>>C.C=CC(C)C(=N)F,17.1 ± 0.6,97.6 ± 2.1
C=C[C@H](C)[C@@](C)(N)F>>C=CCC.CC(=N)F,18.7 ± 0.6,102.6 ± 0.6
CB(O)C(C)=O.OCCl>>CC(=O)[B-](C)([OH2+])OCCl,-13.2 ± 0.6,14.5 ± 0.6
CB(O)C(C)=O.OCCl>>C=O.CB(O)C(C)=O.Cl,14.7 ± 0.6,27.4 ± 0.6
CB(O)C(C)=O.OCCl>>CB(O)C(C)(O)OCCl,-8.5 ± 0.6,34.5 ± 0.6
CNC(C)(O)COCN>>CC(=O)COCN.CN,11.2 ± 0.6,42.7 ± 0.6
CNC(C)(O)COCN>>C/N=C(/C)COCN.O,15.0 ± 0.6,53.5 ± 0.6
CNC(C)(O)COCN>>C/N=C(\C)COCN.O,11.5 ± 0.6,54.3 ± 0.6
CNC(C)(O)COCN>>CN/C(C)=C/OCN.O,13.8 ± 0.6,57.1 ± 0.7
CNC(C)(O)COCN>>C=N.CNC(C)(O)CO,16.7 ± 0.6,60.7 ± 0.6
O=NN(OO)C1=NC1>>O=NC1=NC1.O=NO,-21.5 ± 0.6,26.3 ± 0.7
O=NN(OO)C1=NC1>>O=NCN=C=NOO,-14.5 ± 0.6,39.3 ± 0.6